Computed reactant, transition state and product (gas phase, electronic energies; ±0.7 kcal/mol)

C/[S+]=C(/CF)OC(C)(C)C → CSC(C)(CF)[O+]=C(C)C ([1,3] shift of a group)

Start (Å)
C 0.67 -1.03 2.09
C 1.11 -0.11 0.97
O 0.42 0.24 -0.03
S 2.69 0.46 1.13
C 2.91 1.39 -0.39
F -0.54 -0.63 2.58
H 1.40 -0.98 2.90
H 0.60 -2.05 1.72
H 2.75 0.74 -1.25
H 2.22 2.23 -0.41
H 3.94 1.74 -0.37
C -0.90 0.12 -1.97
C -1.02 -0.16 -0.49
C -1.28 -1.62 -0.21
C -1.95 0.80 0.21
H -0.65 1.17 -2.15
H -0.17 -0.52 -2.44
H -1.87 -0.07 -2.43
H -1.46 -1.83 0.83
H -2.19 -1.88 -0.76
H -0.48 -2.25 -0.60
H -1.99 0.62 1.28
H -2.95 0.64 -0.20
H -1.67 1.83 0.01

Saddle point (Å), 64.8 kcal/mol above the start
C 0.53 -0.52 2.18
C 0.58 -0.30 0.69
O 0.08 0.94 0.33
S 2.14 -0.77 -0.02
C 2.80 0.80 -0.63
F -0.75 -0.39 2.66
H 1.16 0.25 2.63
H 0.92 -1.51 2.43
H 3.07 0.66 -1.68
H 2.06 1.58 -0.54
H 3.68 1.04 -0.04
C -0.66 0.25 -1.86
C -0.93 0.30 -0.39
C -0.67 -1.55 0.07
C -2.29 0.65 0.11
H -0.67 1.29 -2.21
H 0.32 -0.17 -2.08
H -1.44 -0.31 -2.38
H -0.87 -1.98 1.05
H -1.65 -1.57 -0.42
H 0.00 -2.13 -0.55
H -2.38 0.45 1.17
H -3.06 0.12 -0.45
H -2.40 1.72 -0.05

Product (Å), 3.7 kcal/mol from the start
C 0.89 -0.62 1.95
C 0.51 -0.79 0.49
O -0.57 0.33 0.37
S 1.85 -0.51 -0.64
C 2.72 0.90 0.08
F -0.20 -0.94 2.73
H 1.18 0.40 2.17
H 1.70 -1.30 2.18
H 3.45 1.19 -0.68
H 2.05 1.74 0.26
H 3.25 0.63 0.98
C -1.33 -0.13 -1.89
C -1.31 0.60 -0.60
C -0.14 -2.13 0.22
C -2.22 1.75 -0.40
H -1.76 0.50 -2.66
H -0.35 -0.48 -2.17
H -2.00 -0.99 -1.75
H -1.10 -2.19 0.72
H -0.24 -2.34 -0.84
H 0.51 -2.90 0.65
H -2.24 2.07 0.63
H -3.21 1.49 -0.76
H -1.86 2.56 -1.04

Bond lengths, start to saddle to product (Å; atoms in order): C13–C14 1.51, 1.93, 3.09; C2–C14 3.06, 1.88, 1.51


C=C=C(C(C)=S)/C(C)=C\C → C=CC1(C)C(C)=C1C(C)=S

Start (Å)
C -0.14 2.63 -0.42
C -0.14 1.33 -0.43
C -0.13 0.01 -0.39
C -1.20 -0.74 -1.06
C -2.18 0.05 -1.89
S -1.34 -2.36 -0.89
C 0.97 -0.69 0.34
C 2.00 -1.36 -0.52
C 1.05 -0.68 1.67
C 0.08 -0.05 2.62
H -0.66 3.18 0.35
H 0.37 3.20 -1.19
H -2.66 0.81 -1.27
H -2.92 -0.61 -2.32
H -1.64 0.58 -2.68
H 1.55 -2.10 -1.17
H 2.51 -0.63 -1.15
H 2.75 -1.85 0.10
H 1.89 -1.19 2.12
H -0.80 0.33 2.11
H -0.25 -0.78 3.37
H 0.54 0.77 3.16

Saddle point (Å), 49.0 kcal/mol above the start
C -0.03 2.15 0.68
C -0.35 1.15 -0.24
C -0.39 -0.18 -0.38
C -1.27 -0.87 -1.33
C -2.02 0.00 -2.30
S -1.46 -2.48 -1.27
C 0.72 -0.81 0.34
C 1.77 -1.47 -0.51
C 1.01 -0.55 1.66
C 0.24 0.25 2.53
H -0.92 2.63 1.10
H 0.70 2.89 0.36
H -2.46 0.85 -1.78
H -2.79 -0.57 -2.81
H -1.32 0.40 -3.03
H 1.33 -2.25 -1.14
H 2.24 -0.74 -1.17
H 2.54 -1.92 0.11
H 1.98 -0.88 2.02
H -0.83 0.31 2.38
H 0.58 0.39 3.55
H 0.36 1.55 1.71

Product (Å), 15.9 kcal/mol from the start
C 0.55 2.28 0.18
C 0.34 0.84 -0.06
C -0.35 -0.18 -0.48
C -1.53 -0.71 -1.12
C -2.48 0.32 -1.66
S -1.77 -2.32 -1.23
C 0.91 -0.53 0.26
C 2.12 -1.04 -0.50
C 0.81 -1.00 1.67
C -0.26 -0.86 2.46
H -0.26 2.88 -0.23
H 1.49 2.60 -0.28
H -2.78 1.01 -0.87
H -3.36 -0.16 -2.08
H -1.98 0.91 -2.44
H 2.09 -2.13 -0.56
H 2.14 -0.64 -1.51
H 3.04 -0.76 0.01
H 1.69 -1.49 2.07
H -1.17 -0.39 2.09
H -0.26 -1.22 3.48
H 0.63 2.46 1.25

Bond lengths, start to saddle to product (Å; atoms in order): C10–H22 1.09, 1.54, 3.65; C1–H22 4.10, 1.26, 1.09; C2–C7 2.43, 2.31, 1.51


C[C@]1(N=O)OC(=O)[C@@H]1O → C/C(=C\O)N=O.O=C=O (retro-[2+2] cycloaddition)

Start (Å)
C 1.46 -0.65 -0.22
C 0.42 0.40 0.08
N 0.93 1.73 -0.35
O 0.81 2.58 0.49
O -0.06 0.37 1.44
C -1.32 0.01 1.05
O -2.23 -0.36 1.72
C -1.02 0.17 -0.45
O -1.31 -0.87 -1.32
H 1.72 -0.63 -1.27
H 2.35 -0.46 0.38
H 1.08 -1.64 0.03
H -1.45 1.09 -0.85
H -1.28 -1.71 -0.85

Saddle point (Å), 36.6 kcal/mol above the start
C 1.47 -0.69 -0.17
C 0.54 0.48 -0.19
N 0.98 1.66 -0.44
O 1.11 2.77 -0.07
O -0.38 0.43 1.87
C -1.19 -0.16 1.12
O -2.01 -1.05 1.28
C -0.97 0.29 -0.37
O -1.30 -0.67 -1.30
H 1.60 -1.05 -1.19
H 2.43 -0.42 0.26
H 0.99 -1.46 0.42
H -1.44 1.25 -0.57
H -1.74 -1.36 -0.77

Product (Å), -21.9 kcal/mol from the start
C 1.29 -0.95 -0.47
C 0.76 0.45 -0.45
N 1.73 1.47 -0.20
O 1.30 2.59 0.03
O -2.14 0.62 2.36
C -1.79 -0.42 1.99
O -1.43 -1.46 1.62
C -0.50 0.80 -0.76
O -1.49 -0.05 -1.07
H 0.97 -1.50 -1.35
H 2.38 -0.90 -0.48
H 0.99 -1.51 0.41
H -0.80 1.84 -0.81
H -1.19 -0.96 -0.94

Bond lengths, start to saddle to product (Å; atoms in order): C2–O5 1.45, 2.25, 4.04; C6–C8 1.53, 1.57, 3.27